Calculated relative energies of isomers, kcal/mol (gas phase, no zero-point energy; best shapes found; machine-learned potential)

OC1=C(Cl)CC=CC1=S < O=C1C(S)=CC=CC1Cl < O=C1C(Cl)=CC=CC1S < O=C1C=CC=CC1(S)Cl < O=C1C(=S)CC=CC1Cl < [O-]C1=C(Cl)CC=CC1=[SH+] < O=C=C(S)/C=C\C=C\Cl < O[C@@]12C(=S)[C@@H]1C=C[C@@H]2Cl
0, 5 ± 1, 7 ± 1, 9 ± 1, 16 ± 1, 30 ± 2, 32 ± 1, 45 ± 1

Cc1c(N)cc(S)n1C < Cn1ccc(N)c1CS < C=C1C(N)=CC(S)N1C < CC1=[N+](C)C([S-])C=C1N < C=C1N(C)[C@@H]2C[C@@]1(N)S2 < C=C1C(N)=CC([S-])[NH+]1C < CC1=[N+](C)C(S)C=C1[NH-] < C=C1C(=[NH2+])CC([S-])N1C
0, 2 ± 1, 13 ± 1, 24 ± 1, 27 ± 1, 38 ± 1, 39 ± 1, 50 ± 1

CCC1=NC(C)(CN)C=C1 ≈ CCC1=CCC(N)C(C)=N1 < C=C/C(CC)=N\C(C)=C\N < C=CC(CC)/N=C(\C)C=N < CC/C=C(/CC)N=C=CN
0, 0, 20 ± 1, 21 ± 1, 35 ± 1

N=C(Cl)N1CCC1=N < N=C1CCN(Cl)C1=N < CCN(Cl)C(=N)C#N < N#CC(=N)CCNCl < N=C=C(N)C/C=N/Cl
0, 13 ± 1, 22 ± 1, 23 ± 1, 44 ± 1